Isomers, calculated energies in kJ/mol (gas phase, no zero-point energy; best shapes found; ±3 kJ/mol)

O=C1N[C@H]2COCC[C@@H]12 < NC1COCCC1=C=O < CCC(=C=O)C(N)C=O < NCC1OCCC1=C=O < C=C(N)C(=C=O)CCO < C=CC(=C=O)C(N)CO < COCCC(=C=O)C=N < N=CCOCCC#CO
0, 60, 62, 71, 78, 89, 107, 238

CB1NOC(CF)O1 < CBNOC(=O)CF < CBNO/C(O)=C\F
0, 102, 225

COC1=N[SiH](N)C(C)=CC1 < C/C=C1/CC(OC)=N[SiH]1N < COC1=N[SiH2]NC(C)=CC1 < CC#CC/C(=N\[SiH2]N)OC
0, 21, 58, 176

CC(=O)[C@](C)(O)[C@@H](C)N < C=C(C(C)N)C(C)(O)O < C[C@H](N)[C@@]1(C)O[C@]1(C)O
0, 35, 81

C=C(SC=O)C(C)N < CC(N)C(=O)CC=S < C=C1O[C@H](S)C[C@H]1N < C=C(OC=S)C(C)N
0, 2, 12, 54

CC1=C(C(C)C)OCO1 < C=C1OCOC1C(C)C < CC(C)[C@]12C[C@H]1OCO2 < CC(C)C1=CC1OCO < CC(C)C1(OCO)C=C1
0, 2, 66, 166, 179